Calculated reactions, lowest barriers found (gas phase, electronic energies; relative to the pair in contact; products in contact; ±0.6 kcal/mol)

From CC(C)/C=C/CCl.O=[N+]=O

| product | barrier (kcal/mol) | reaction energy (kcal/mol) |
|---|---|---|
| CC[CH+]/C=C/CCl.O=[NH+][O-] | 27 | -23 |

From ClC/C=C/C1CC1.[BH4-]

| product | barrier (kcal/mol) | reaction energy (kcal/mol) |
|---|---|---|
| B.C/C=C/C1CC1.[Cl-] | 17 | -13 |
| B.C=CCC1CC1.[Cl-] | 21 | -10 |
| B.C=C/C=C/CC.[Cl-] | 32 | -22 |
| B.C=C/C=C\CC.[Cl-] | 32 | -17 |

From C=[NH2+].CP(C)/C=C/CCl

| product | barrier (kcal/mol) | reaction energy (kcal/mol) |
|---|---|---|
| C=N.C[PH+](C)/C=C/CCl | 3 | -5 |
| C=[NH+]C(CCl)CP(C)C | 46 | -14 |
| CP(C)[CH+]CCCl.[CH]N | 52 | 42 |

From CO/C=C/CCl.[O-]O

| product | barrier (kcal/mol) | reaction energy (kcal/mol) |
|---|---|---|
| CO/C=C/COO.[Cl-] | 7 | -37 |
| CO/C=C/[CH-]Cl.OO | 11 | 8 |
| CO/C=[C-]/CCl.OO | 15 | 12 |
| CO[C@H]1O[C@@H]1CCl.[OH-] | 21 | -38 |

From C#CC/C=C/CCl.C=C[O-]

| product | barrier (kcal/mol) | reaction energy (kcal/mol) |
|---|---|---|
| C#C/C=C/C=C.C=CO.[Cl-] | 8 | -13 |
| C=CO.[C-]#CC/C=C/CCl | 10 | 9 |
| C#CCC(C=C)OC=C.[Cl-] | 14 | -13 |
| [CH-]=C(C/C=C/CCl)OC=C | 23 | 19 |
| C=CO/C=[C-]\C/C=C/CCl | 24 | 21 |

From C=[NH2+].CC#C/C=C/CCl

| product | barrier (kcal/mol) | reaction energy (kcal/mol) |
|---|---|---|
| CC1=C=CC(CCl)C[NH2+]1 | 12 | -8 |
| CC#CC(/C=C\Cl)C[NH3+] | 21 | -20 |
| CC(=C=CCCCl)C=[NH2+] | 35 | -36 |

From CC(=O)[O-].O=[N+]([O-])/C=C/CCl

| product | barrier (kcal/mol) | reaction energy (kcal/mol) |
|---|---|---|
| CC(=O)OC(C=[N+]([O-])[O-])CCl | 10 | 3 |
| CC(=O)O.[O-][N+]([O-])=C/C=C\Cl | 10 | 4 |
| CC(=O)OC/C=C/[N+](=O)[O-].[Cl-] | 14 | -11 |
| C=CC(OC(C)=O)[N+](=O)[O-].[Cl-] | 21 | -4 |
| CC(=O)O/C=C\CCl.O=N[O-] | 45 | 9 |

From C=CCCl.[OH3+]

| product | barrier (kcal/mol) | reaction energy (kcal/mol) |
|---|---|---|
| CC([OH2+])CCl | 15 | -11 |
| [OH2+]CCCCl | 21 | -12 |